Calculated reaction path (electronic energies, gas phase; ±0.6 kcal/mol)

[NH2+]=C(O)C1C=CCCC1 → [NH2+]=C(O)C1=CCCCC1

Reactant (Å):
C -0.91 0.73 -0.05
C -0.53 1.38 1.28
C -0.05 0.33 2.27
C 0.89 -0.65 1.64
C 1.09 -0.76 0.33
C 0.34 0.11 -0.67
C 0.06 -0.71 -1.89
N -1.13 -0.98 -2.31
O 1.03 -1.19 -2.61
H -1.35 1.46 -0.73
H -1.65 -0.05 0.15
H -1.39 1.92 1.68
H 0.25 2.12 1.10
H 0.45 0.81 3.12
H -0.90 -0.21 2.70
H 1.44 -1.31 2.30
H 1.81 -1.48 -0.04
H 1.90 -0.95 -2.25
H 1.00 0.91 -1.02
H -1.26 -1.54 -3.14
H -1.93 -0.63 -1.81

Transition state (Å), 52 kcal/mol above it:
C -1.16 0.39 0.09
C -0.64 1.25 1.25
C 0.09 0.41 2.29
C 1.08 -0.51 1.68
C 1.06 -0.81 0.32
C -0.05 -0.37 -0.57
C -0.01 -0.64 -1.94
N -0.99 -0.31 -2.77
O 0.97 -1.27 -2.57
H -1.67 1.04 -0.62
H -1.90 -0.32 0.47
H -1.47 1.77 1.71
H 0.03 2.01 0.85
H 0.59 1.05 3.02
H -0.61 -0.19 2.87
H 1.86 -0.95 2.29
H 1.77 -1.54 -0.03
H 1.66 -1.56 -1.97
H 1.32 0.25 -0.15
H -0.93 -0.58 -3.73
H -1.83 0.15 -2.45

Product (Å), at -7 kcal/mol:
C -1.06 0.61 -0.07
C -0.57 1.39 1.15
C 0.11 0.45 2.14
C 1.34 -0.19 1.51
C 1.09 -0.66 0.12
C 0.01 -0.31 -0.60
C -0.18 -0.88 -1.92
N -1.32 -0.79 -2.54
O 0.74 -1.52 -2.59
H -1.36 1.32 -0.85
H -1.95 0.03 0.20
H -1.41 1.90 1.61
H 0.14 2.15 0.83
H 0.40 0.99 3.04
H -0.59 -0.33 2.45
H 1.71 -1.03 2.10
H 1.83 -1.35 -0.29
H 1.59 -1.50 -2.14
H 2.17 0.52 1.47
H -1.43 -1.19 -3.46
H -2.11 -0.34 -2.10

Changing bonds at start, saddle and product (Å; atoms numbered as listed): C6–H19 1.10, 1.56, 3.11; C4–H19 3.09, 2.00, 1.10


Cc1c[nH]c(=N)n1CO → C=O.Cc1c[nH]c(N)n1 (loss of formaldehyde)

Reactant (Å):
C 1.43 -1.88 0.00
C 0.84 -0.60 0.47
C 1.24 0.24 1.44
N 0.30 1.28 1.51
C -0.63 1.14 0.51
N -1.59 1.89 0.08
N -0.34 -0.07 -0.07
C -1.07 -0.49 -1.24
O -0.92 0.40 -2.30
H 2.33 -2.09 0.57
H 0.74 -2.71 0.14
H 1.70 -1.83 -1.05
H 2.06 0.17 2.13
H 0.45 2.16 1.98
H -1.67 2.74 0.63
H -2.12 -0.57 -0.95
H -0.70 -1.46 -1.55
H -1.29 1.23 -1.99

Transition state (Å), 16 kcal/mol above it:
C 1.29 -2.00 0.19
C 0.79 -0.65 0.53
C 1.17 0.21 1.51
N 0.37 1.35 1.37
C -0.48 1.17 0.34
N -1.44 1.96 -0.14
N -0.23 -0.04 -0.18
C -0.97 -0.48 -1.49
O -1.36 0.57 -2.18
H 2.06 -2.30 0.90
H 0.49 -2.74 0.23
H 1.72 -2.02 -0.81
H 1.91 0.12 2.27
H 0.39 2.16 1.96
H -1.35 2.94 0.06
H -1.77 -1.14 -1.10
H -0.22 -1.12 -1.99
H -1.62 1.56 -1.17

Product (Å), at 6 kcal/mol:
C 1.33 -2.06 0.61
C 0.82 -0.68 0.81
C 1.21 0.24 1.73
N 0.44 1.37 1.48
C -0.38 1.07 0.44
N -1.34 1.94 -0.01
N -0.17 -0.15 0.00
C -1.27 -0.47 -2.49
O -1.72 0.62 -2.75
H 2.09 -2.31 1.35
H 0.52 -2.78 0.70
H 1.77 -2.18 -0.38
H 1.95 0.22 2.51
H 0.39 2.20 2.04
H -1.02 2.89 -0.09
H -1.85 -1.22 -1.93
H -0.27 -0.78 -2.83
H -1.74 1.64 -0.89

Changing bonds at start, saddle and product (Å; atoms numbered as listed): N7–C8 1.44, 1.56, 2.74; O9–H18 0.97, 1.44, 2.11; N6–H18 2.19, 1.12, 1.01


CS(=O)c1ccccc1 → [CH2-][S+](O)c1ccccc1 ([1,3] hydrogen shift)

Reactant (Å):
C -0.85 0.17 1.04
C -2.05 0.58 0.48
C -2.30 0.38 -0.88
C -1.35 -0.26 -1.67
C -0.15 -0.68 -1.12
C 0.09 -0.45 0.23
S 1.62 -1.01 0.99
C 2.65 0.31 0.34
O 1.50 -0.77 2.44
H -0.63 0.30 2.09
H -2.80 1.06 1.10
H -3.24 0.70 -1.31
H -1.55 -0.43 -2.72
H 0.59 -1.19 -1.73
H 2.65 0.28 -0.75
H 3.66 0.14 0.72
H 2.26 1.26 0.71

Transition state (Å), 51 kcal/mol above it:
C -0.66 0.49 0.68
C -1.86 0.82 0.06
C -2.23 0.21 -1.14
C -1.40 -0.74 -1.72
C -0.20 -1.08 -1.11
C 0.16 -0.45 0.08
S 1.71 -0.88 0.82
C 2.56 0.65 0.76
O 1.51 -0.71 2.38
H -0.37 0.94 1.61
H -2.51 1.56 0.51
H -3.16 0.47 -1.61
H -1.69 -1.23 -2.64
H 0.45 -1.83 -1.54
H 2.15 1.35 0.04
H 3.63 0.49 0.63
H 2.02 0.35 2.18

Product (Å), at 29 kcal/mol:
C -0.94 0.21 1.01
C -2.19 0.36 0.41
C -2.36 0.11 -0.95
C -1.27 -0.30 -1.71
C -0.03 -0.47 -1.13
C 0.14 -0.20 0.23
S 1.74 -0.52 0.95
C 2.79 -0.11 -0.20
O 1.45 0.63 2.22
H -0.81 0.41 2.06
H -3.03 0.68 1.01
H -3.33 0.24 -1.40
H -1.40 -0.51 -2.77
H 0.82 -0.80 -1.71
H 2.63 0.76 -0.83
H 3.77 -0.53 -0.09
H 2.12 0.43 2.88

Changing bonds at start, saddle and product (Å; atoms numbered as listed): C8–H17 1.09, 1.54, 3.20; O9–H17 2.77, 1.19, 0.96